[1,3] hydrogen shift, calculated (gas phase, no zero-point energy; closed-shell steps only; machine-learned potential, ±0.6 kcal/mol)

(barrier; kcal/mol)
NSC(N)=C=C=CO>>N=C(C=C=CO)SN  47
O=C(S)NC(Cl)N1C=NCC1>>[O-]/C(S)=N\C(Cl)[NH+]1C=NCC1  49
C=C=C(O)C(N)C=O>>C=CC(=O)C(N)C=O  51
C=C=C/C(CC)=C(\C)O>>C=C=CC(CC)C(C)=O  61
CC1=N[C@H](Br)[C@@H](C)O1>>C=C1N[C@H](Br)[C@@H](C)O1  75
O=C(Cl)C1CC=NN1>>O/C(Cl)=C1\CC=NN1  78